Calculated reactions (gas phase, no zero-point energy; closed-shell steps only; ±0.6 kcal/mol)

{
 "reactant": "C=C(C)C(C)(C)C(=C)N",
 "reactions_kcal_mol": [
  {
   "product": "C=C(C)C(C)(C)C(C)=N",
   "barrier": 63.9,
   "type": "[1,3] hydrogen shift"
  },
  {
   "product": "C#CN.CC(C)=C(C)C",
   "barrier": 77.4
  }
 ]
}